Calculated relative energies of isomers, kJ/mol (electronic energies, gas phase; best shapes found; ±2 kJ/mol)

isomer,energy
C=C(C=O)C1CN1,0
C=CC1C=CNO1,115
C=C1[C@@H]2CNO[C@H]12,192

---

isomer,energy
CN1CCC(N)(N)C1,0
CN1C[C@H](N)[C@H](N)C1,19
CN(C)CC(N)C=N,76
C[NH+]1[CH-]C(N)C(N)C1,236